Calculated relative energies of isomers, kJ/mol (gas phase, electronic energies; best shapes found; from a machine-learned potential)

| isomer | energy |
|---|---|
| C=C1[C@H](N)[C@]2(C)CN12 | 0 |
| C#CC(N)C(=C)CN | 6 ± 2 |
| C#C[C@H](N)[C@]1(C)CN1 | 31 ± 2 |

| isomer | energy |
|---|---|
| C[C@H]1C[C@H](CO)NO1 | 0 |
| CC(C/C=C\O)ON | 35 ± 2 |
| C=CCC(CO)NO | 49 ± 2 |

| isomer | energy |
|---|---|
| C[C@]12CC[C@H]1CSC2 | 0 |
| C[C@@H]1[C@H]2CSC[C@@H]1C2 | 22 ± 2 |
| C=C/C(C)=C/CSC | 56 ± 2 |
| CSCC1CC=C1C | 98 ± 2 |

| isomer | energy |
|---|---|
| C/C=N/C1=CCOCCC1=N | 0 |
| C/C=N/C1=C(N)[C@H]2COC[C@@H]12 | 26 ± 3 |
| C/C=N\[C]C1=C(N)CCOC1 | 90 ± 3 |
| C=C1[C@H](/N=C/C)[C@@]1(N)CC=O | 102 ± 3 |
| C/C=N/C1=C2COCCC21N | 175 ± 3 |

| isomer | energy |
|---|---|
| [SiH3]CC#[N+][S-] | 0 |
| C1SN2[SiH2]C12 | 71 ± 8 |
| S=NC1C[SiH2]1 | 105 ± 8 |

| isomer | energy |
|---|---|
| O=C(O)C(O)NCCO | 0 |
| O=C(O)CN(O)CCO | 137 ± 3 |
| OCCN1CC(O)(O)O1 | 236 ± 3 |
| OCCN(O)C=C(O)O | 247 ± 3 |